Isomers by computed energy, kcal/mol (gas phase, no zero-point energy; best shapes found; ±0.6 kcal/mol)

NC1OCCC=C1S  0.0
NC1CCOC=C1S  2.2
N[C@@H]1CCO[C@H]2S[C@@H]12  5.9
NC1CCOCC1=S  6.8
N=CCCO/C=C/S  22.2

FC1=CN=CNC1  0.0
FC1C=NC=NC1  4.0
FC1=CNCN=C1  7.8
FC12CN=CN1C2  16.6
C=C(F)/C=N\C=N  17.6
F[C@@H]1C=N[C@H]2N[C@@H]12  19.1

O=C1CC(O)C=NN1  0.0
OC1=NN=CC(O)C1  14.7
C/C(O)=N\N=C/C=O  18.2
CC(O)/C=N\N=C=O  18.3
C=N/N=C(/O)CC=O  20.9
OC1=CC(O)CN=N1  27.5
C=C(O)N/N=C\C=O  30.4
O[C@@]12CN=N[C@]1(O)C2  40.1

C=CC(=O)N(CC)CC  0.0
C=C(CC)/C(O)=N/CC  6.2
C=C=C(O)N(CC)CC  40.3
CCN(C#CCO)CC  46.4
C=C[C-](O)/[N+](=C\C)CC  51.0
C=C=C([O-])[NH+](CC)CC  55.7